Addition, calculated barrier and reaction energy (gas phase, no zero-point energy; relative to separate molecules; closed-shell steps only)

barrier, reaction energy in kcal/mol
C=COC.CC(=O)NC(C)=C=O | COCCO/C(C)=N\C(C)=C=O | 62.1 ± 0.8 | +1.5 ± 0.8
CCO.O=C=CCCl | CCO/C(O)=C\CCl | 29.1 ± 0.6 | -15.9 ± 0.6
N#CCC=C=O.Nc1ccccc1 | N#C/C=C/C(=O)C1C=C(N)C=CC1 | 53.0 ± 0.9 | +2.7 ± 0.9
C=C(O)C(C)=N.N=NC1CC1=O | CC(=N)C(=O)CNNC1CC1=O | 28.3 ± 0.9 | -13.7 ± 0.8
O=C=CC[SiH3].P | O/C(P)=C/C[SiH3] | 36.8 ± 0.4 | -17.8 ± 0.4
CC#CC(C)=C=O.P | CC#CC(C)C(=O)P | 51.1 ± 0.6 | -25.1 ± 0.6
C#CCC=C=O.N | [NH3+]/C=[C-]/CC=C=O | 42.9 ± 0.5 | +37.6 ± 0.5
CC(=O)CC(C)=C=O.Oc1ccccc1 | C=C(CC(C)=C=O)OC1(O)C=CC=CC1 | 56.3 ± 0.6 | +28.3 ± 0.6
C#CC(C)=C=O.c1c[nH]cn1 | C=C=C(C)C(=O)C1N=CC=N1 | 39.0 ± 0.8 | -14.2 ± 0.8
C=CO.O=C=CCCO | O=C(/C=C/CO)CCO | 36.5 ± 2.0 | -28.3 ± 0.4
BC.O=C=CCCl | CBC(=O)CCCl | 38.3 ± 0.5 | -35.1 ± 0.5
C#[N+][O-].CC(C)CC=C=O | CC(C)CC#CO/C=N\O | 51.9 ± 0.7 | +7.8 ± 0.7
CC=C=O.O=CO | CCC(=O)OC=O | 14.4 ± 0.3 | -25.4 ± 0.3
F.O=C=CCc1ccc(F)cc1 | O=C=CCC1=CCC(F)(F)C=C1 | 60.3 ± 0.9 | +11.1 ± 0.9
C#N.O=C=CCBr | N=CC(=O)/C=C\Br | 41.1 ± 0.5 | -8.7 ± 0.5